Lowest calculated barriers found (gas phase, no zero-point energy; products apart; closed-shell steps only)

CC[C@H]1[C@H](C)[C@@]1(F)N(O)CC

| product | barrier (kJ/mol) | reaction energy (kJ/mol) |
|---|---|---|
| CC/N=C(\F)[C@@H](C)[C@@H](O)CC | 244 ± 3 | -202 ± 3 |
| CCCC(C)/C(F)=[N+](/[O-])CC | 283 ± 3 | -16 ± 3 |
| CC[C@H]1[C@H](C)[C@@]1(F)N(C)CO | 366 ± 3 | -118 ± 3 |

C=CCC1(C)CCCO1

| product | barrier (kJ/mol) | reaction energy (kJ/mol) |
|---|---|---|
| C=CC.CC1=CCCO1 | 248 ± 2 | 86 ± 2 |
| C=C1CCCO1.C=CC | 263 ± 2 | 93 ± 2 |
| C=CCC(=C)CCCO | 276 ± 2 | 55 ± 2 |
| C=CC/C(C)=C/CCO | 350 ± 2 | 54 ± 2 |
| C[C@]12CCC[C@H](CC1)O2 | 431 ± 3 | -95 ± 2 |
| C[C@]12CCC[C@H]1CCO2 | 434 ± 2 | -78 ± 2 |
| C1CCC2(C1)CCCO2 | 445 ± 2 | -59 ± 2 |